Loss of ethylene, calculated barrier and reaction energy (gas phase, electronic energies; products apart; closed-shell steps only)

(barrier, reaction energy; kcal/mol)
CCO[C@H]1O[C@H](C)CNS1>>C=C.C[C@@H]1CNS[C@@H](O)O1  74 ± 1  20 ± 1
CCn1ccccc1=O>>C=C.O=C1C=CCC=N1  78 ± 1  48 ± 1
C#C[SiH](C)CC>>C=C.C=C=[SiH]C  65 ± 1  57 ± 1
CC=C=C(N=O)OCC>>C/C=C/C(=O)N=O.C=C  45 ± 1  -5 ± 2
BCC(Br)C(C)(C)CCC>>BCC(Br)C(C)(C)C.C=C  95 ± 2  24 ± 1
CC=C=C(N=O)OCC>>C/C=C\C(=O)N=O.C=C  45 ± 1  -4 ± 2
CCOC1CNCCO1>>C=C.OC1CNCCO1  75 ± 1  16 ± 1
CCOPO>>C=C.OPO  67 ± 1  17 ± 1
CCN(C)C(O)(CCN)OC>>C=C.CNC(O)(CCN)OC  66 ± 1  22 ± 1
C#CC(CC)(NCC)OCC>>C#CC(O)(CC)NCC.C=C  68 ± 1  17 ± 1
CCC(=O)/C(C)=C/F>>C=C.CC(=C=O)CF  74 ± 1  36 ± 1
C=C1CNOC1([SiH3])CC>>C=C.CC1=C([SiH3])ONC1  56 ± 1  21 ± 1